Calculated reaction energies (electronic energies, gas phase; reactants and products apart; ±0.6 kcal/mol)

reactant: NC(N)N1CS1
product: NC(N)/N=C\S
reaction energy: -16.6 kcal/mol

reactant: NC(N)N1CS1
product: N.N=CN1CS1
reaction energy: 14.2 kcal/mol

reactant: C=C1SNCCC1C
product: CC(=S)C(C)CC=N
reaction energy: -1.6 kcal/mol

reactant: C=C1SNCCC1C
product: C=C1C(C)CC[NH+]1[S-]
reaction energy: 15.4 kcal/mol

reactant: C=C1SNCCC1C
product: C[C@H]1CCN2S[C@@]12C
reaction energy: -2.5 kcal/mol

reactant: C=C1SNCCC1C
product: C=CC(C)C(=C)SN
reaction energy: 13.0 kcal/mol

reactant: C=C1SNCCC1C
product: C=NSC(=C)C(C)C
reaction energy: 13.0 kcal/mol

reactant: C1CC2=C(C2)N1.C=CC1(N)CO1
product: N[C@]1(CC[C@]23CCN=C2C3)CO1
reaction energy: -39.3 kcal/mol

reactant: C=C1OC1CF.CC(Br)C(N)=O
product: C[C@H](Br)C(=N)O[C@@]1(C)O[C@H]1CF
reaction energy: -13.2 kcal/mol

reactant: C=C1OC1CF.CC(Br)C(N)=O
product: C[C@H](Br)C(=N)O[C@]1(C)O[C@H]1CF
reaction energy: -13.3 kcal/mol

reactant: C=C1OC1CF.CC(Br)C(N)=O
product: C[C@H](Br)[C@]1(O)CC([O-])=C(CF)[NH2+]1
reaction energy: -15.1 kcal/mol